Lowest calculated barriers found (gas phase, no zero-point energy; reactants and products apart; closed-shell steps only)

reaction, barrier, reaction energy (kcal/mol)
C=C1CCOCN1C>>C=C1[CH-]COC[NH+]1C,77.0 ± 0.6,57.5 ± 0.6
C=C1CCOCN1C>>C=NC(=C)CCOC,88.1 ± 2.1,18.1 ± 0.6
C=C1CCOCN1C>>C=C(CC)N(C)C=O,91.1 ± 2.1,-14.6 ± 0.6
C#CC(N)F.C=COCNC>>CNCOCCC=C=C(N)F,35.1 ± 0.8,-18.9 ± 0.8
C#CC(N)F.C=COCNC>>CNCOC(C)C=C=C(N)F,46.3 ± 0.8,-22.0 ± 0.8
C[C@H]1[C@@H]2P[C@@](C)(P)[C@]12C>>CC(=P)[C@]1(C)[C@@H](C)[C@@H]1P,46.9 ± 2.1,2.9 ± 0.6
C[C@H]1[C@@H]2P[C@@](C)(P)[C@]12C>>C/C(P)=C(/C)C(C)C=P,47.2 ± 2.1,0.1 ± 0.6
C[C@H]1[C@@H]2P[C@@](C)(P)[C@]12C>>CC1=P[C@H]2[C@H](C)[C@@]12C.P,67.8 ± 2.1,25.0 ± 0.6